Isomers, calculated energies in kcal/mol (gas phase, electronic energies; best shapes found; from a machine-learned potential, ±0.5 kcal/mol)

CC=C=CNC=S  0.0
CC#CC(N)C=S  13.3
C=C=C=CC(N)S  22.7
CC#C[C@@H]1N[C@@H]1S  23.4
CC1=C=CC(S)N1  28.6